[1,3] hydrogen shift, calculated (gas phase, electronic energies; closed-shell steps only)

barrier, reaction energy in kcal/mol
B/C(=C(\C)C(=O)S)C1CC1 | B/C(=C(\C)C(O)=S)C1CC1 | 31 ± 1 | 2 ± 1
CP(C)NS | C[PH](C)=[NH+][S-] | 37 ± 1 | 21 ± 1
O=NC1CNC1=O | O=C1[NH+]=CC1N[O-] | 52 ± 1 | 38 ± 2
C/N=C(/CN)CO | CN/C(=C/N)CO | 63 ± 1 | 3 ± 1
CC1=CC(N)C1=C=O | CC1=CC(N)=C1C=O | 65 ± 1 | 12 ± 1
CC1=NCC1C=O | CC1=NC/C1=C/O | 67 ± 1 | 7 ± 1
C[C@@H]1[C@@H](N)[C@H]1[SiH3] | C[C-]1[C@@H]([NH3+])[C@H]1[SiH3] | 75 ± 1 | 72 ± 1
CC(=O)[C@@]1(CO)N[C@H]1O | C=C(O)[C@@]1(CO)N[C@H]1O | 76 ± 1 | 12 ± 1
CN[C@@H](C)OC(=O)C[C@@H](C)Cl | CN[C@@H](C)O/C(O)=C\[C@@H](C)Cl | 77 ± 1 | 25 ± 1
CCC1OCOC1=O | CCC1=C(O)OCO1 | 88 ± 1 | 29 ± 1